Easiest reactions found, calculated (gas phase, no zero-point energy; machine-learned potential, ±0.6 kcal/mol)

{
  "reactant": "CC1=C[C@H]2S[C@@]2(C)N1",
  "reactions_kcal_mol": [
    {
      "product": "CC1=NC(C)(S)C=C1",
      "barrier": 28.3,
      "reaction_energy": -1.6
    },
    {
      "product": "Cc1cc(S)c(C)[nH]1",
      "barrier": 30.6,
      "reaction_energy": -15.5
    },
    {
      "product": "CC1=CC(=S)C(C)N1",
      "barrier": 31.9,
      "reaction_energy": -9.2
    },
    {
      "product": "C=C1NC(C)=CC1S",
      "barrier": 36.2,
      "reaction_energy": 5.7
    },
    {
      "product": "CC1=CC(C)C(=S)N1",
      "barrier": 37.8,
      "reaction_energy": -13.4
    }
  ]
}